Calculated barriers (electronic energies, gas phase; relative to the pair in contact)

# C=C[O-].N#CCC(F)(F)F
- C=CO.N#C[CH-]C(F)(F)F: Ea = 0.9 ± 0.7 kcal/mol  (hydrogen transfer between molecules)

---

# CC#N.O=N[O-]
- O=NO.[CH2-]C#N: Ea = 32.1 ± 0.5 kcal/mol  (hydrogen transfer between molecules)
- CON=O.[C-]#N: Ea = 46.3 ± 0.5 kcal/mol  (substitution at carbon)
- CC(=O)/N=N/[O-]: Ea = 48.5 ± 0.5 kcal/mol

---

# CC#N.[Br-]
- CBr.[C-]#N: Ea = 51.1 ± 0.3 kcal/mol  (substitution at carbon)

---

# CS(=O)CC#N.C[S-]
- CS.CS(=O)[CH-]C#N: Ea = 6.1 ± 0.6 kcal/mol  (hydrogen transfer between molecules)
- C=S(C)[O-].CSC#N: Ea = 31.0 ± 0.6 kcal/mol  (substitution at carbon)
- CSC.N#CCS[O-]: Ea = 44.7 ± 0.6 kcal/mol  (substitution at carbon)